Calculated barriers (gas phase, no zero-point energy; from a machine-learned potential)

# CC(C)=C[C@H]1C(=C=S)[C@H]1O
- CC(C)=CC(C#CS)C=O: Ea = 103 ± 3 kJ/mol
- CC(C)=CC1C(=S)/C1=C/O: Ea = 135 ± 9 kJ/mol
- CC(C)/C=C/C(=C=S)C=O: Ea = 168 ± 3 kJ/mol